Isomers by computed energy, kcal/mol (gas phase, no zero-point energy; best shapes found; from a machine-learned potential, ±0.6 kcal/mol)

isomer,energy
CC[C@H](C)[Si@](C)(N)Cl,0
CC[Si@](C)(N)[C@H](C)Cl,32
[CH2-][Si@]([NH3+])(CC)[C@H](C)Cl,89